Calculated reactions, lowest barriers found (electronic energies, gas phase; products apart, ions in contact; closed-shell steps only)

C#CC1(C)CC=C1C

| product | barrier (kcal/mol) | reaction energy (kcal/mol) | kind |
|---|---|---|---|
| C#C/C(C)=C(\C)C=C | 36.1 ± 0.3 | -10.4 ± 0.3 | ring opening |
| C=C1[C@]2(C)C=C[C@]12C | 73.9 ± 2.0 | 16.2 ± 0.3 |  |

O=CC1CCCS1

| product | barrier (kcal/mol) | reaction energy (kcal/mol) | kind |
|---|---|---|---|
| O/C=C\CCC=S | 52.9 ± 0.5 | 26.9 ± 0.5 |  |
| O/C=C1\CCCS1 | 69.9 ± 0.5 | 8.5 ± 0.5 | [1,3] hydrogen shift |
| C=CCC(S)C=O | 78.8 ± 2.1 | 20.3 ± 0.5 |  |
| O[C@@H]1[C@H]2CS[C@@H]1C2 | 98.4 ± 0.5 | 21.5 ± 0.5 |  |

C=C(C)[C@@]1(C)C(=C)[C@@H]1C(=O)O

| product | barrier (kcal/mol) | reaction energy (kcal/mol) | kind |
|---|---|---|---|
| C=C(C)C(=C)C(=C)C=C(O)O | 35.1 ± 0.5 | 2.1 ± 0.5 |  |
| C=C=C(C(=O)O)C(C)=C(C)C | 69.0 ± 0.5 | -4.6 ± 0.5 |  |

C=c1[nH][nH]o/c(=C/C)o1

| product | barrier (kcal/mol) | reaction energy (kcal/mol) | kind |
|---|---|---|---|
| C/C=C1/ONN=C(C)O1 | 57.5 ± 0.7 | -20.2 ± 0.6 | [1,3] hydrogen shift |

C/N=C(/Br)SC

| product | barrier (kcal/mol) | reaction energy (kcal/mol) | kind |
|---|---|---|---|
| C.C=NC(=S)Br | 70.1 ± 0.4 | 17.5 ± 0.4 | loss of methane |
| C[N+]#CBr.C[S-] | 71.0 ± 2.0 | 69.4 ± 2.0 | dissociation |
| CS/C(C)=N\Br | 78.3 ± 0.5 | 11.5 ± 0.4 |  |

CC/C(SC)=C(\Cl)C(N)S

| product | barrier (kcal/mol) | reaction energy (kcal/mol) | kind |
|---|---|---|---|
| CC/C(SC)=C(\Cl)C([NH3+])[S-] | 31.1 ± 0.7 | 20.2 ± 0.7 | [1,3] hydrogen shift |
| CC/C(SC)=C(\Cl)C=N.S | 36.6 ± 0.7 | 15.6 ± 0.7 | loss of hydrogen sulfide |
| C/C=C(SC)/C(Cl)=C/N.S | 45.8 ± 0.7 | 12.2 ± 0.7 | loss of hydrogen sulfide |
| CC[C@@H](SC)[C@@]1(Cl)S[C@@H]1N | 55.3 ± 2.1 | -3.2 ± 0.7 |  |
| C.CCC(=S)/C(Cl)=C(\N)S | 68.7 ± 0.7 | 3.0 ± 0.7 | loss of methane |
| CCC(=S)[C@@](C)(Cl)[C@H](N)S | 80.0 ± 2.1 | -4.4 ± 0.7 | [1,3] shift of a group |

C/C=C1/SC(F)=C(Cl)S1

| product | barrier (kcal/mol) | reaction energy (kcal/mol) | kind |
|---|---|---|---|
| C=C[C@@]12S[C@H](Cl)[C@]1(F)S2 | 70.4 ± 0.7 | 14.2 ± 0.6 |  |

CCCP(C)C(C)F

| product | barrier (kcal/mol) | reaction energy (kcal/mol) | kind |
|---|---|---|---|
| C=CP(C)CCC.F | 55.9 ± 0.6 | 13.6 ± 0.6 | loss of hydrogen fluoride |